Calculated barriers (gas phase, electronic energies; relative to separate molecules; closed-shell steps only; from a machine-learned potential)

**CBC/C=C/C.SC1=C2CC2=CO1**

| product | barrier (kcal/mol) |
|---|---|
| CB[C@@H](/C=C/C)[C@]1(S)OCC2=C1C2 | 37.0 ± 2.2 |

**CC#CCN/N=C/C**

| product | barrier (kcal/mol) |
|---|---|
| CC#CCN.CC#N | 57.5 ± 0.6 |
| CC#CC[NH2+]/N=[C-]/C | 57.7 ± 0.6 |
| CC#CC=N.CC=N | 62.8 ± 0.6 |
| C=CNNCC#CC | 69.8 ± 0.6 |

**CNCSCS.OC1=CSOO1**

| product | barrier (kcal/mol) |
|---|---|
| CNCSCS.O=C=CSOO | 24.1 ± 0.8 |